Retro-[4+2] cycloaddition, calculated barrier and reaction energy (electronic energies, gas phase; products apart; closed-shell steps only; ±3 kJ/mol)

barrier, reaction energy in kJ/mol
C[C@H]1C=C=CS[C@@H]1/N=C\Cl → C#C/C=C\C.S=C/N=C\Cl: 144, 64
B[C@H]1CS[C@H](Br)C=C1N → B/C=C(N)/C=C\Br.C=S: 206, 158
CC1=C=C(Br)CC(Br)O1 → C=C(Br)C#CC.O=CBr: 129, 3
O=C1C=CSN(S)C1 → C=NS.O=C=CC=S: 214, 122
CC1=CSC(C(=O)Br)=C(O)S1 → CC(=S)C=S.O=C(Br)C#CO: 356, 307
CC1=C2OCC(C)N1O2 → C=CC.CC1=NOC1=O: 49, -264
C[C@H]1C=C(O)NC[C@@H]1C → C/C=C/C(=N)O.C=CC: 254, 107
CCN1COC(C)=C(F)C1 → C=C(F)C(C)=O.C=NCC: 153, 75
CC1C=C=C[SiH2]O1 → C#C/C=C/C.O=[SiH2]: 124, 160
C=C=C1N=CCOC1C → C=C=C=NC=C.CC=O: 256, 139
C[C@]12OC[C@H](N=C1F)N2F → C=O.Cc1c(F)ncn1F: 220, 71
C[C@H]1COC(C=O)=C[C@]1(C)O → C/C(O)=C\C(=O)C=O.C=CC: 232, 98